Calculated barriers (gas phase, electronic energies; ±3 kJ/mol)

{
  "reactant": "BC[C@H](N)[C@H](C)C#CC(C)C",
  "reactions_kj_mol": [
    {
      "product": "[BH3-]CC(=[NH2+])C(C)C#CC(C)C",
      "barrier": 68,
      "type": "[1,3] hydrogen shift"
    },
    {
      "product": "B/C=C/N.CCC#CC(C)C",
      "barrier": 332
    }
  ]
}

---

{
  "reactant": "C=C1/C(=N/C)C1N",
  "reactions_kj_mol": [
    {
      "product": "C=C=C(CN)N=C",
      "barrier": 205
    }
  ]
}